Computed reactant, transition state and product (gas phase, no zero-point energy; ±0.05 eV)

N#CCC1([O-])C=CC(=O)C=C1c1cccs1 → N#CCC1C=C([O-])C=C(c2cccs2)C1=O ([1,2] shift of a group)

Start (Å)
O 0.85 -0.23 2.07
C 1.03 -0.48 0.76
C 1.73 -1.78 0.51
C 1.29 -2.76 -0.30
C 0.03 -2.61 -1.04
O -0.37 -3.48 -1.81
C -0.76 -1.41 -0.76
C -0.31 -0.42 0.04
C -1.13 0.75 0.33
C -2.04 1.35 -0.51
C -2.67 2.48 0.08
C -2.23 2.70 1.36
S -1.04 1.56 1.85
H 2.64 -1.91 1.08
H 1.81 -3.70 -0.43
H -1.76 -1.38 -1.20
H -2.22 1.01 -1.51
H -3.40 3.09 -0.42
H -2.54 3.48 2.03
C 1.95 0.66 0.15
C 2.22 0.59 -1.28
N 2.42 0.52 -2.42
H 1.47 1.61 0.38
H 2.89 0.61 0.70

Saddle point (Å), 0.64 eV above the start
O 0.76 -0.09 2.28
C 0.69 -0.61 1.16
C 1.69 -1.56 0.65
C 1.35 -2.52 -0.30
C 0.13 -2.43 -1.02
O -0.30 -3.26 -1.84
C -0.69 -1.23 -0.74
C -0.44 -0.34 0.26
C -1.29 0.83 0.49
C -2.16 1.41 -0.40
C -2.85 2.53 0.13
C -2.49 2.79 1.42
S -1.31 1.68 2.00
H 2.51 -1.74 1.33
H 2.03 -3.32 -0.54
H -1.57 -1.12 -1.37
H -2.27 1.05 -1.41
H -3.56 3.12 -0.43
H -2.84 3.58 2.06
C 2.54 0.23 -0.19
C 2.24 0.16 -1.56
N 1.93 0.00 -2.68
H 2.20 1.13 0.31
H 3.56 -0.04 0.06

Product (Å), -0.15 eV from the start
O 0.97 0.84 1.50
C 0.71 -0.03 0.68
C 1.70 -1.17 0.44
C 1.49 -2.01 -0.77
C 0.32 -1.97 -1.52
O -0.00 -2.69 -2.51
C -0.66 -0.95 -1.09
C -0.54 -0.06 -0.07
C -1.60 0.90 0.27
C -2.89 0.91 -0.23
C -3.68 1.96 0.29
C -3.00 2.74 1.18
S -1.39 2.19 1.39
H 1.56 -1.77 1.35
H 2.24 -2.76 -1.00
H -1.56 -0.94 -1.70
H -3.25 0.18 -0.94
H -4.72 2.13 0.01
H -3.35 3.60 1.72
C 3.13 -0.62 0.55
C 3.49 0.28 -0.54
N 3.82 1.02 -1.36
H 3.26 -0.08 1.49
H 3.83 -1.46 0.53

Changing bonds at start, saddle and product (Å; atoms numbered as listed): C2-C20 1.59, 2.44, 2.49; C3-C20 2.48, 2.15, 1.54